Calculated reactions, lowest barriers found (gas phase, electronic energies; reactants and products apart; machine-learned potential, ±0.03 eV)

Reactant: C=C(C(=O)NC)N(C)O
Product: C=C1N(C)OC1(O)NC
Barrier: 1.86 eV
Reaction energy: 1.10 eV

Reactant: C=C(C(=O)NC)N(C)O
Product: C/N=C(\CO)C(=O)NC
Barrier: 2.07 eV
Reaction energy: -1.60 eV

Reactant: C=C(C(=O)NC)N(C)O
Product: C=C(/C(O)=N\C)N(C)O
Barrier: 2.08 eV
Reaction energy: 0.69 eV

Reactant: C=C(C(=O)NC)N(C)O
Product: C=NC(=C)C(=O)NC.O
Barrier: 2.67 eV
Reaction energy: -1.04 eV

Reactant: C=C(C(=O)NC)N(C)O
Product: C=C=NC.CNC(=O)O
Barrier: 3.19 eV
Reaction energy: -0.89 eV

Reactant: C=C(C(=O)NC)N(C)O
Product: C.C=C(N=O)C(=O)NC
Barrier: 4.76 eV
Reaction energy: 0.80 eV

---

Reactant: N=CNCCN.SC=C=CCl
Product: N=C[NH+](CCN)/C(=C\S)[CH-]Cl
Barrier: 1.26 eV
Reaction energy: 0.93 eV

Reactant: N=CNCCN.SC=C=CCl
Product: NCCN[C@H](N)[C@@H](S)C#CCl
Barrier: 1.52 eV
Reaction energy: -0.07 eV